Computed activation energies (electronic energies, gas phase; relative to separate molecules)

reaction, barrier (eV)
C=CC=C=C=S.NCC#COCl>>C=CC=C=C=[S+]Cl.NCC#C[O-]  -0.10 ± 0.04
C=CC=C=C=S.NCC#COCl>>C=C[C@H]1C(=C=S)[C@]1(CN)C(=O)Cl  0.21 ± 0.09